Computed barriers for different R in [R]C=C=C with methanethiolate (addition) (electronic energies, gas phase; relative to the pair in contact; lowest routes found; machine-learned potential, ±2 kJ/mol)

R = isopropyl: C=C=CC(C)C.C[S-] → C=[C-]C(SC)C(C)C

| R | barrier (kJ/mol) | reaction energy (kJ/mol) |
|---|---|---|
| difluoromethyl | 60 | 56 |
| propargyl | 61 | 59 |
| methyl | 63 | 59 |
| methoxy | 63 | 60 |
| methylsulfinyl | 69 | 66 |
| isopropyl | 73 | 69 |
| cyclobutyl | 74 | 67 |
| allyl | 74 | 61 |